Hydrogen transfer between molecules: 4 computed examples (gas phase, electronic energies; relative to separate molecules; machine-learned potential, ±9 kJ/mol)

(barrier; kJ/mol)
- C=CC1=C(C)S1.N#COCN1NO1 → C=CC1=[S+]C1C.N#COCN1[N-]O1: 116
- NCON=S.O=C1CC=CO1 → NCON=[SH+].[O-]c1ccco1: 133
- CC(Cl)CN.CC1(N=O)C=C1 → CC(Cl)C=[NH2+].CC1([N-]O)C=C1: 187
- CC(C)C=C=O.ClC1CC=NS1 → CC(C)/C=C\[O-].ClC1C=CN=[S+]1: 216